Loss of acetylene, calculated barrier and reaction energy (gas phase, electronic energies; products apart; closed-shell steps only; ±0.6 kcal/mol)

(barrier, reaction energy; kcal/mol)
C=CP(C=C)CC(C)O>>C#C.C/C=P/CC(C)O  63  38
C=CC(N)(C=C)C1CO1>>C#C.C/C=C(\N)C1CO1  69  33
C=CC(C)C(O)=S>>C#C.C/C=C(/O)S  73  54
C=C=C(C=C)C1CO1>>C#C.CC#CC1CO1  73  41
C=CC(O)(Br)C(=C)CF>>C#C.C/C(CF)=C(/O)Br  74  39
C=CCC(=C=S)CC>>C#C.C=C(C=S)CC  75  34
C=C/C(C#CCC)=C/O>>C#C.CCC=C=C=CO  86  59